Calculated barriers (gas phase, no zero-point energy; closed-shell steps only; ±0.8 kcal/mol)

Reactant: N#CCCCc1ccc(N)cc1
Product: N#CCCCC1=CCC(=N)C=C1
Barrier: 81.3 kcal/mol